Calculated reactions, lowest barriers found (electronic energies, gas phase; relative to separate molecules; ±4 kJ/mol)

# C=C=CN(C)S.FC1(Cl)CN=N1

| product | reaction energy (kJ/mol) | barrier (kJ/mol) | kind |
|---|---|---|---|
| C=C[C@H](N(C)S)N1N=C[C@@]1(F)Cl | -121 | 126 | addition |